Loss of acetylene: 7 computed examples (gas phase, no zero-point energy; products apart; closed-shell steps only)

barrier, reaction energy in kJ/mol
C=CCC(=C)C(C)[SiH3] → C#C.C=C(C)C(C)[SiH3]: 295 ± 2, 158 ± 2
C=CC(=C=O)/C=C/C → C#C.CCC=C=C=O: 354 ± 1, 235 ± 1
C#CC(C)(CC)CCC → C#C.C=C(CC)CCC: 418 ± 2, 114 ± 2
C#CC(C)(CC)CCC → C#C.C/C=C(/C)CCC: 424 ± 2, 110 ± 2
C=CC/C(C=O)=C/C → C#C.C=C(C=O)CC: 299 ± 1, 157 ± 1
C=COC(=O)O → C#C.O=C(O)O: 245 ± 1, 121 ± 1
C#CC(C)(CC)CCC → C#C.CC/C=C(\C)CC: 429 ± 2, 111 ± 2